Easiest reactions found, calculated (gas phase, no zero-point energy; products apart; ±0.4 kcal/mol)

Reactant: O=C(Br)C(O)F
Product: F.O=CC(=O)Br
Barrier: 51.6 kcal/mol
Reaction energy: +13.5 kcal/mol

Reactant: O=C(Br)C(O)F
Product: O[C@]1(Br)O[C@@H]1F
Barrier: 53.4 kcal/mol
Reaction energy: +28.6 kcal/mol

Reactant: O=C(Br)C(O)F
Product: Br.O[C]F.[C-]#[O+]
Barrier: 54.3 kcal/mol
Reaction energy: +52.6 kcal/mol

Reactant: O=C(Br)C(O)F
Product: Br.O=C=C(O)F
Barrier: 62.1 kcal/mol
Reaction energy: +50.1 kcal/mol

Reactant: O=C(Br)C(O)F
Product: O=C(O)C(F)Br
Barrier: 82.0 kcal/mol
Reaction energy: -4.3 kcal/mol